Ring closure (ring of 4): 6 computed examples (gas phase, no zero-point energy; closed-shell steps only)

(barrier, reaction energy; eV)
CC(C)=NC(O)=S → CC1(C)N=C(O)S1: 1.13 ± 0.02, 0.24 ± 0.02
C/C=N/C(C)=C\C=O → CC1=N[C@@H](C)[C@H]1C=O: 1.55 ± 0.02, 0.34 ± 0.02
CN/C(C)=N/C=C=N → CNC1(C)N=CC1=N: 1.57 ± 0.02, 0.27 ± 0.02
C=[N+](C)C(C)=O → CC1=[N+](C)CO1: 1.63 ± 0.02, 0.25 ± 0.02
C=C/N=C/OCC → CCOC1CC=N1: 1.78 ± 0.02, 0.70 ± 0.02
CC(C)c1nccc([N+](=O)[O-])n1 → CC(C)C1=NC2=[N+]([O-])OC2C=N1: 2.96 ± 0.04, 2.37 ± 0.04